Computed reactions, easiest found (gas phase, no zero-point energy; relative to separate molecules; closed-shell steps only; from a machine-learned potential, ±2 kJ/mol)

**C=C/C=C/C(C)=O.F**
  C=CC(F)/C=C(/C)O   barrier 91 kJ/mol; reaction energy +9 kJ/mol  (addition)
  C=C/C=C/C(C)(O)F   barrier 134 kJ/mol; reaction energy -27 kJ/mol  (addition)
  C=CC(F)CC(C)=O   barrier 201 kJ/mol; reaction energy -30 kJ/mol  (addition)
  CC(=O)/C=C/C(C)F   barrier 207 kJ/mol; reaction energy -47 kJ/mol  (addition)
  CC(=O)/C=C/CCF   barrier 217 kJ/mol; reaction energy -36 kJ/mol  (addition)
  CC(=O)C/C=C\CF   barrier 218 kJ/mol; reaction energy -17 kJ/mol  (addition)
  C/C=C\C(F)C(C)=O   barrier 227 kJ/mol; reaction energy -25 kJ/mol  (addition)
  C=CCC(F)C(C)=O   barrier 229 kJ/mol; reaction energy -27 kJ/mol  (addition)
  C/C=C/C(F)C(C)=O   barrier 267 kJ/mol; reaction energy -31 kJ/mol  (addition)
  CC(=O)C/C=C/CF   barrier 273 kJ/mol; reaction energy -23 kJ/mol  (addition)
**C=CC(=O)CSC.c1c[nH]cn1**
  C=C[C@@](O)(CSC)[C@H]1C=NC=N1   barrier 154 kJ/mol; reaction energy +20 kJ/mol  (addition)
  CSCC(=O)[C@@H](C)[C@@H]1C=NC=N1   barrier 188 kJ/mol; reaction energy -37 kJ/mol  (addition)
  CSCC(=O)CCC1C=NC=N1   barrier 198 kJ/mol; reaction energy -43 kJ/mol  (addition)
  CSCC(=O)[C@@H](C)[C@H]1C=NC=N1   barrier 199 kJ/mol; reaction energy -30 kJ/mol  (addition)
  CSCC(=O)CCn1ccnc1   barrier 224 kJ/mol; reaction energy -96 kJ/mol  (addition)
**CC(=O)/C=C/N.NO**
  CC(=O)CC(N)ON   barrier 169 kJ/mol; reaction energy -62 kJ/mol  (addition)
  CC(=O)C(CN)NO   barrier 249 kJ/mol; reaction energy -46 kJ/mol  (addition)